Computed reactions, easiest found (gas phase, electronic energies; products apart)

{
  "reactant": "C=CCC(S)C/N=C/C",
  "reactions_kcal_mol": [
    {
      "product": "C/C=N/CC=S.C=CC",
      "reaction_energy": 24.3,
      "barrier": 42.9,
      "error": 0.6,
      "type": "loss of propene"
    },
    {
      "product": "C=CCC=S.C=NCC",
      "reaction_energy": 29.3,
      "barrier": 48.9,
      "error": 0.6
    },
    {
      "product": "C/C=N/C[C@H]1C[C@@H](C)S1",
      "reaction_energy": -5.5,
      "barrier": 52.0,
      "error": 2.1
    },
    {
      "product": "C/C=N/C[C@H]1C[C@H](C)S1",
      "reaction_energy": -5.5,
      "barrier": 55.8,
      "error": 2.1
    },
    {
      "product": "C=C/C=C/C/N=C/C.S",
      "reaction_energy": 18.1,
      "barrier": 69.5,
      "error": 0.6,
      "type": "loss of hydrogen sulfide"
    }
  ]
}